Computed activation energies (gas phase, no zero-point energy; relative to separate molecules; closed-shell steps only)

Start: CC(S)/C(=C\O)CO

| product | barrier (eV) | kind |
|---|---|---|
| C/C=C(/C=O)CO.S | 1.39 ± 0.03 | loss of hydrogen sulfide |
| CC1SC1(CO)CO | 2.53 ± 0.03 |  |
| C[C@H](S)[C@H](C=O)CO | 2.82 ± 0.02 | [1,3] hydrogen shift |
| C.O=C/C(=C\S)CO | 3.14 ± 0.02 | loss of methane |

Start: COC(C)CN(C)OCN

| product | barrier (eV) | kind |
|---|---|---|
| C/N=C/C(C)OC.NCO | 2.54 ± 0.03 |  |
| C=NCC(C)OC.NCO | 2.63 ± 0.03 |  |
| C=N.COC(C)CN(C)O | 2.72 ± 0.03 |  |
| C/N=C\C(C)OC.NCO | 2.84 ± 0.03 |  |
| CO[C-](C)C[NH+](C)OCN | 3.47 ± 0.03 | [1,3] hydrogen shift |
| C=NC.C=[O+][CH-]C.NCO | 3.70 ± 0.09 |  |

Start: C[C@H]1NC[C@@]1(Cl)NN

| product | barrier (eV) | kind |
|---|---|---|
| CC1NC/C1=N\N.Cl | 1.02 ± 0.02 | loss of hydrogen chloride |
| CC1[NH2+]C/C1=N\N.[Cl-] | 2.17 ± 0.02 | loss of chloride |
| C/C=N/C[C-](Cl)[NH2+]N | 3.09 ± 0.02 |  |
| CNC(C)/C(Cl)=N/N | 4.06 ± 0.02 |  |

Start: CB1C/C1=C/Br.CCC1(S)CO1

| product | barrier (eV) | kind |
|---|---|---|
| CB=C=CBr.CC(C)C1(S)CO1 | 2.27 ± 0.04 |  |

Start: NC1=NCC1=C=C=O

| product | barrier (eV) | kind |
|---|---|---|
| C=NC(N)=C=C=C=O | 1.49 ± 0.03 | ring opening |
| N=C1N2CC12C=C=O | 2.15 ± 0.02 |  |
| N=C1NCC1=C=C=O | 2.73 ± 0.02 | [1,3] hydrogen shift |

Start: NN1CN=CC(O)C1

| product | barrier (eV) | kind |
|---|---|---|
| O[C@H]1CN2CN[C@@H]1N2 | 2.51 ± 0.03 |  |
| O[C@H]1CN2CN[C@H]1N2 | 2.53 ± 0.02 |  |
| NN1CN[C@H]2O[C@H]2C1 | 3.09 ± 0.03 |  |
| NN1C=CC=NC1.O | 3.17 ± 0.03 | loss of water |
| [NH3+]N1[CH-]C(O)C=NC1 | 3.28 ± 0.02 | [1,3] hydrogen shift |
| NN1C=NC=CC1.O | 3.39 ± 0.02 | loss of water |

Start: CCC(C=O)(CBr)PO

| product | barrier (eV) | kind |
|---|---|---|
| CC[C@]1(CBr)[C@H](O)P1O | 2.17 ± 0.03 |  |
| CCC(Br)(C=O)CPO | 2.24 ± 0.03 |  |
| C=O.CC/C(CBr)=P\O | 2.39 ± 0.03 | loss of formaldehyde |
| CC[C@]1(CBr)PO[C@H]1O | 2.39 ± 0.03 |  |
| C=O.CC/C(CBr)=P/O | 2.39 ± 0.03 | loss of formaldehyde |
| CCC(C=O)CBr.O=P | 3.30 ± 0.03 |  |

Start: CC(C)(C)O.COC1OC1=S

| product | barrier (eV) | kind |
|---|---|---|
| CO[C@H]1O[C@@]1(S)CC(C)(C)O | 2.92 ± 0.03 | addition |